Calculated reactions, lowest barriers found (gas phase, no zero-point energy; products apart; ±3 kJ/mol)

Reactant: CCC(=O)N(C#N)NC
Product: C=N.CCC(=O)N=C=N
Barrier: 204 kJ/mol
Reaction energy: 17 kJ/mol

Reactant: CCC(=O)N(C#N)NC
Product: C=N.CC/C(O)=N\C#N
Barrier: 222 kJ/mol
Reaction energy: 3 kJ/mol

Reactant: CCC(=O)N(C#N)NC
Product: C=N.CC/C(O)=N/C#N
Barrier: 243 kJ/mol
Reaction energy: 5 kJ/mol

Reactant: CCC(=O)N(C#N)NC
Product: C/C=C(\O)N(C#N)NC
Barrier: 317 kJ/mol
Reaction energy: 88 kJ/mol

Reactant: CCC(=O)N(C#N)NC
Product: CNN1[C]NC(C)C1=O
Barrier: 328 kJ/mol
Reaction energy: 61 kJ/mol